Computed barriers for different R in [R]C#N with hydrogen fluoride (addition) (gas phase, electronic energies; relative to separate molecules; closed-shell steps only; lowest routes found)

R = cyclobutyl: F.N#CC1CCC1 → F/N=C/C1CCC1

barrier, reaction energy (kJ/mol)
4-fluorophenyl: 378 ± 3, +178 ± 3
tert-butyl: 377 ± 2, +186 ± 2
trifluoromethoxy: 369 ± 2, +128 ± 2
amino: 365 ± 1, +154 ± 1
H: 375 ± 1, +174 ± 1
cyclobutyl: 383 ± 2, +189 ± 2
phenyl: 378 ± 3, +179 ± 3
difluoromethyl: 372 ± 2, +165 ± 2